Easiest reactions found, calculated (gas phase, no zero-point energy; products apart; closed-shell steps only; ±0.6 kcal/mol)

CCO[C@@H](NO)O[C@@H](C)O

| product | barrier (kcal/mol) | reaction energy (kcal/mol) |
|---|---|---|
| CC=O.CCOC(O)NO | 47.5 | 11.3 |
| CCOC(=N)OC(C)O.O | 70.1 | -41.4 |

C/C=C/C(C)(O)CN

| product | barrier (kcal/mol) | reaction energy (kcal/mol) |
|---|---|---|
| C=C(/C=C/C)CN.O | 69.0 | 12.8 |
| CC[C@@H]1O[C@@]1(C)CN | 71.4 | 9.5 |
| CCC(CN)C(C)=O | 74.2 | -12.1 |
| CC=C=C(C)CN.O | 75.7 | 26.2 |
| C.C/C=C/C(=O)CN | 86.5 | 6.2 |
| C/C=C/C(C)=O.CN | 89.5 | 10.2 |